Isomers, calculated energies in kcal/mol (electronic energies, gas phase; best shapes found; from a machine-learned potential)

| isomer | energy |
|---|---|
| CC1N=C(C(C)C)NS1 | 0.0 |
| CC(C)=C=NC(C)SN | 28.4 ± 0.6 |
| CC(C)=CN1C(C)S1=N | 55.0 ± 0.6 |

| isomer | energy |
|---|---|
| CC(=N)NC(C)=O | 0.0 |
| C=C(O)NC(C)=N | 17.2 ± 0.5 |
| C=C(O)/N=C(\C)N | 19.9 ± 0.5 |

| isomer | energy |
|---|---|
| C=CC(=O)Cl | 0.0 |
| CC(Cl)=C=O | 16.6 ± 0.4 |
| C=C=C(O)Cl | 36.6 ± 0.3 |
| OC#CCCl | 42.7 ± 0.3 |
| OCC#CCl | 43.9 ± 0.4 |

| isomer | energy |
|---|---|
| FC1CCC(C=S)=CN1 | 0.0 |
| N=C(F)CCC1=CSC1 | 21.8 ± 0.6 |
| F[C@H]1CCC2=CS[C@@H]2N1 | 24.4 ± 0.6 |

| isomer | energy |
|---|---|
| FC1=CCCCC(F)=N1 | 0.0 |
| FC1=N[C@H](F)[C@H]2C[C@H]2C1 | 4.1 ± 0.6 |
| C=C(F)/N=C(/F)C1CC1 | 23.3 ± 0.6 |
| FC1=NC(F)(C2CC2)C1 | 28.0 ± 0.6 |
| C=C=N/C(F)=C/CCF | 33.1 ± 0.6 |
| C/C(F)=N\C(F)=C1CC1 | 34.5 ± 0.6 |

| isomer | energy |
|---|---|
| COC(C)(O)C(C)=O | 0.0 |
| COC(C)(O)CC=O | 6.4 ± 0.3 |
| CO[C@](C)(O)[C@@H]1CO1 | 26.9 ± 0.3 |

| isomer | energy |
|---|---|
| CC1(N)CN(N)SC1(C)C | 0.0 |
| CC(C)(S)C(C)(N)CN=N | 8.1 ± 0.7 |
| CC(=N)CN(N)SC(C)C | 10.8 ± 0.7 |
| C=C(C)C(C)(N)CN(N)S | 21.4 ± 0.7 |

| isomer | energy |
|---|---|
| O=NOCBr | 0.0 |
| O=[N+]([O-])CBr | 3.4 ± 0.4 |
| [O-]/[N+](O)=C\Br | 16.0 ± 0.4 |

| isomer | energy |
|---|---|
| Cc1ccoc1C(=O)F | 0.0 |
| C=C1C=COC1C(=O)F | 20.3 ± 0.6 |
| C=c1cco/c1=C(\O)F | 38.0 ± 0.6 |
| O=C(F)C1=C(/C=C\O)C1 | 49.1 ± 0.7 |
| OC1(F)CC2=C1OC=C2 | 51.2 ± 0.7 |
| O=C/C=C1/C/C1=C(/O)F | 57.0 ± 0.7 |

| isomer | energy |
|---|---|
| C/C=C(/C#N)CN | 0.0 |
| CCC1(C#N)CN1 | 11.7 ± 0.5 |
| C/C=C1\CNC1=N | 16.2 ± 0.5 |
| C=C[C-](C#N)C[NH3+] | 41.1 ± 0.5 |
| C/C=C1/[C]NNC1 | 55.2 ± 0.5 |
| CC1[NH2+]C[C-]1C#N | 57.6 ± 0.5 |